Computed reactions, easiest found (electronic energies, gas phase; reactants and products apart; closed-shell steps only)

{
 "reactant": "BO.O=CC1CCC1",
 "reactions_kj_mol": [
  {
   "product": "OBOCC1CCC1",
   "barrier": 44,
   "reaction_energy": -226,
   "error": 2,
   "type": "addition"
  },
  {
   "product": "BOC(O)C1CCC1",
   "barrier": 155,
   "reaction_energy": -46,
   "error": 2,
   "type": "addition"
  },
  {
   "product": "BOC=O.C1CCC1",
   "barrier": 301,
   "reaction_energy": 5,
   "error": 2
  }
 ]
}

---

{
 "reactant": "CNC(C)C(=N)CO",
 "reactions_kj_mol": [
  {
   "product": "CNC(C)/C(N)=C\\O",
   "barrier": 283,
   "reaction_energy": 4,
   "error": 2,
   "type": "[1,3] hydrogen shift"
  },
  {
   "product": "C=O.CNC(C)C=N",
   "barrier": 377,
   "reaction_energy": 105,
   "error": 9,
   "type": "loss of formaldehyde"
  },
  {
   "product": "CCNC.N#CCO",
   "barrier": 379,
   "reaction_energy": 61,
   "error": 2
  }
 ]
}